Computed reactions, easiest found (electronic energies, gas phase; relative to separate molecules; products apart, ions in contact; closed-shell steps only)

product, barrier, reaction energy (kcal/mol)

From CC=C=C1NCOCSC1O
CC=C=C(C=O)NCOCS	50.1 ± 0.8	7.2 ± 0.8
C/C=C\C1=NCOCSC1O	53.0 ± 0.8	-13.8 ± 0.8  ([1,3] hydrogen shift)
CCC#CC(O)SCOC=N	53.5 ± 0.8	-0.4 ± 0.8
CC#C/C(=C\O)NCOCS	60.0 ± 0.8	12.2 ± 0.8
C=NC(=C=CC)C(O)SCO	61.3 ± 0.8	6.6 ± 0.8
C.C#CC1=NCOCSC1O	84.5 ± 0.8	22.0 ± 0.8  (loss of methane)

From CC(S)(COCN)NN
CC([S-])(COCN)[NH2+]N	28.6 ± 0.6	14.0 ± 0.6  ([1,3] hydrogen shift)
CC(CS)(NN)OCN	59.1 ± 0.6	-3.1 ± 0.6

From CCC(N)(S)N(C)O
CCC(=N)N(C)O.S	28.2 ± 0.6	8.0 ± 0.6  (loss of hydrogen sulfide)
CCC([NH3+])([S-])N(C)O	33.1 ± 0.6	10.0 ± 0.6  ([1,3] hydrogen shift)
CCC(N)(S)[NH+](C)[O-]	52.8 ± 0.6	12.2 ± 0.6
CCC(N)=S.CNO	63.3 ± 0.6	4.4 ± 0.6
C=NC(N)(S)CC.O	64.2 ± 0.6	-21.0 ± 0.6  (loss of water)

From CNCC#CCBr
C=C=CCBr.C=N	45.5 ± 0.5	14.7 ± 0.5
Br.C=C=C=CNC	52.1 ± 0.5	19.3 ± 0.6  (loss of hydrogen bromide)
C=C=C(Br)CNC	52.5 ± 2.1	0.6 ± 0.5  ([1,3] shift of a group)
C[NH2+]CC#C[CH-]Br	56.9 ± 0.5	50.0 ± 0.5  ([1,5] hydrogen shift)
C#CCBr.C=NC	72.8 ± 0.5	22.2 ± 0.5
CN1C/C1=C\CBr	82.9 ± 2.1	2.9 ± 0.5

From NCC1=C(Br)OC2=C1C2
BrC1=C=C2CC2O1.C=N	87.5 ± 0.6	52.8 ± 0.7

From COP(=O)([O-])OC[SiH3]
COP(=O)([O-])[OH+]C[SiH2-]	56.9 ± 0.6	46.2 ± 0.6  ([1,3] hydrogen shift)
COP1(=O)OC[SiH3-]O1	58.0 ± 0.6	-8.0 ± 0.6
[O-]P1(O)(OC[SiH3])CO1	59.0 ± 0.6	55.3 ± 0.6
CO[PH](=O)O[SiH3-]C=O	73.8 ± 0.6	28.4 ± 0.6

From CSN(O)C(C)N
CS/N=C(/C)N.O	48.3 ± 0.5	-37.9 ± 0.5  (loss of water)
CC=N.CSNO	61.5 ± 0.5	19.9 ± 0.5
CSN(C)C(N)O	75.7 ± 0.5	-31.6 ± 0.5

From COP(=O)([O-])OCC(=O)O
COP(=O)(O)O/C=C(/[O-])O	26.3 ± 0.7	25.9 ± 0.7  ([1,4] hydrogen shift)
COP(=O)(O)O/C=C(\[O-])O	28.3 ± 0.7	27.9 ± 0.7  ([1,4] hydrogen shift)
CO.O=C1COP(=O)([O-])O1	32.6 ± 0.7	-3.5 ± 0.7  (loss of methanol)
COP(=O)([O-])OC=C=O.O	78.6 ± 0.7	28.7 ± 0.7  (loss of water)

From C1COOCN1.CC(S)NS
CC(S)[NH+]=S.[O-]CNCCO	32.2 ± 0.8	-3.9 ± 2.1

From C#C[C@@]1(C)N=CCC[C@H]1N
C=C1N2C=CC[C@@H](N)[C@@]12C	51.5 ± 0.7	7.8 ± 0.7
C#C.CC1=NC=CCC1N	55.6 ± 0.7	22.6 ± 0.7  (loss of acetylene)
C#C[C@@]1(C)N[C@@H]2CC[C@H]1N2	62.6 ± 0.7	-0.6 ± 0.7
C#CC(=C)C(N)CCC=N	69.0 ± 0.7	14.2 ± 0.7
C=C1N[C@@H]2CCC=N[C@]12C	72.2 ± 0.7	-12.2 ± 0.7
C.C#CC1=NC=CCC1N	75.9 ± 0.7	17.5 ± 0.7  (loss of methane)
C#C/C(C)=N/CCCC=N	78.7 ± 0.7	17.2 ± 0.7

From CC(S)C(N)=O.CCN(C)C
CC(C)(S)C(N)=O.CCNC	84.1 ± 0.8	-6.7 ± 0.8

From C#C/C=C(\C)O.N[C@@H]1O[C@H]1C=O
C[C@@H](O)C=C=CC(=O)[C@@H]1O[C@H]1N	48.9 ± 0.8	-23.7 ± 0.8  (addition)